[1,3] shift of a group: 6 computed examples (electronic energies, gas phase; closed-shell steps only)

barrier, reaction energy in kJ/mol
- CC1(Cl)C=NC1 → CC1=CN(Cl)C1: 281 ± 9, 121 ± 2
- CC(Br)N(O)C(Br)=C=O → CC(Br)/N=C(/Br)C(=O)O: 141 ± 3, -259 ± 3
- C#CO/C(C)=C/C → C#CC(C)C(C)=O: 249 ± 1, -120 ± 1
- CCC(O)/C(C=S)=N\O → CCC(O)SC=C=NO: 325 ± 3, 83 ± 3
- C#COCN(C)BC → CBN(C)CC=C=O: 170 ± 2, -153 ± 2
- CCC(=O)SC(F)=C=C=O → CCC(=O)SC#CC(=O)F: 200 ± 3, -42 ± 3